Calculated reactions, lowest barriers found (electronic energies, gas phase; reactants and products apart; closed-shell steps only; ±0.7 kcal/mol)

reactant: C=C/C(=N/C)C(N)C(C)=O
product: CC(=O)C=N.CC=C=NC
barrier: 55.2 kcal/mol
reaction energy: 26.0 kcal/mol

reactant: C=C/C(=N/C)C(N)C(C)=O
product: C/N=C1/CCOC(C)=C1N
barrier: 66.0 kcal/mol
reaction energy: -4.6 kcal/mol

reactant: C=C/C(=N/C)C(N)C(C)=O
product: C/N=C1/[C@@H](C)N[C@H]1C(C)=O
barrier: 92.9 kcal/mol
reaction energy: 3.4 kcal/mol

reactant: C/C=C1\OCCC1(N)[SiH3]
product: C/C=C1\OCCC1([NH3+])[SiH2-]
barrier: 56.0 kcal/mol
reaction energy: 44.2 kcal/mol

reactant: C/C=C1\OCCC1(N)[SiH3]
product: CCC1=C(N[SiH3])CCO1
barrier: 63.1 kcal/mol
reaction energy: -15.2 kcal/mol

reactant: C/C=C1\OCCC1(N)[SiH3]
product: C/C=C1\OCC=C1[SiH3].N
barrier: 71.5 kcal/mol
reaction energy: 6.4 kcal/mol

reactant: C/C=C1\OCCC1(N)[SiH3]
product: C/C=C(\OCC)C(=N)[SiH3]
barrier: 100.0 kcal/mol
reaction energy: 13.2 kcal/mol

reactant: C=CC[SiH2]C.N#CC(=O)N1NN1
product: C[SiH2]/C=C\COC(C#N)N1NN1
barrier: 42.9 kcal/mol
reaction energy: -1.1 kcal/mol

reactant: C=CC[SiH2]C.N#CC(=O)N1NN1
product: C=CC[SiH](C)OC(=C=N)N1NN1
barrier: 52.0 kcal/mol
reaction energy: -17.7 kcal/mol

reactant: C=CC[SiH2]C.N#CC(=O)N1NN1
product: C[SiH2]CC1COC(N2NN2)=C=N1
barrier: 60.2 kcal/mol
reaction energy: 34.7 kcal/mol

reactant: C=CC[SiH2]C.N#CC(=O)N1NN1
product: C[SiH2]CCCN1NN1C(=O)C#N
barrier: 64.1 kcal/mol
reaction energy: -23.8 kcal/mol